Calculated reactions (gas phase, no zero-point energy; reactants and products apart; machine-learned potential)

O=NSC([CH3:1])=[S:2].SC#CC[N:4]=[CH2:3]>>O=NSC(=[CH2:1])[S:2][CH2:3][NH:4]CC#CS
broken C1-H5; formed S2-C3, H5-N4
Ea = 78 ± 4 kJ/mol, ΔE = -59 ± 4 kJ/mol

C[C:1](SN=O)=[S:2].SC#C[CH2:4]N=[CH2:3]>>C[CH:1](SN=O)[S:2][CH2:3]/N=[CH:4]/C#CS
broken C4-H5; formed C1-H5, S2-C3
Ea = 88 ± 4 kJ/mol, ΔE = -95 ± 4 kJ/mol

* * *

O=[C:1]([OH:2])[CH2:3]C(OO)=[O:4]>>O=[C:1]=[O:2].OOC(=[CH2:3])[OH:4]
broken C1-C3, O2-H5; formed O4-H5
Ea = 156 ± 1 kJ/mol, ΔE = 79 ± 1 kJ/mol

O=C(C[C:1](=O)[OH:2])O[OH:3]>>O=C1C[C:1](=O)[O:3]O1.[OH2:2]
broken C1-O2, O3-H4; formed C1-O3, O2-H4
Ea = 202 ± 1 kJ/mol, ΔE = 43 ± 1 kJ/mol

O=C(OO)[CH2:2]C(O)=[O:1]>>O=C(OO)[CH:2]=C(O)[OH:1]
broken C2-H3; formed O1-H3
Ea = 273 ± 1 kJ/mol, ΔE = 29 ± 1 kJ/mol

O=C(O)[CH2:1]C(OO)=[O:2]>>O=C(O)/[CH:1]=C(/OO)[OH:2]
broken C1-H3; formed O2-H3
Ea = 285 ± 1 kJ/mol, ΔE = 50 ± 1 kJ/mol

O=C(O)[CH2:1][C:2](=O)[O:3]O>>O=C(O)[CH:1]=[C:2]=O.O[OH:3]
broken C1-H4, C2-O3; formed O3-H4
Ea = 303 ± 1 kJ/mol, ΔE = 140 ± 1 kJ/mol